Computed reactions, easiest found (gas phase, electronic energies; relative to separate molecules; products apart, ions in contact; closed-shell steps only)

{
  "reactant": "C/C=C1\\[C@@H](O)C[C@@]1(C)O",
  "reactions_kcal_mol": [
    {
      "product": "C/C=C1/C(C)=CC1O.O",
      "reaction_energy": 14.0,
      "barrier": 69.3,
      "error": 0.4,
      "type": "loss of water"
    },
    {
      "product": "C/C=C(\\C=O)C(C)(C)O",
      "reaction_energy": -16.2,
      "barrier": 78.7,
      "error": 0.4
    }
  ]
}

{
  "reactant": "O=C1COC(F)C1",
  "reactions_kcal_mol": [
    {
      "product": "F.O=C1C=COC1",
      "reaction_energy": 11.3,
      "barrier": 50.9,
      "error": 0.5,
      "type": "loss of hydrogen fluoride"
    },
    {
      "product": "C=COCC(=O)F",
      "reaction_energy": 12.6,
      "barrier": 56.1,
      "error": 0.5
    },
    {
      "product": "O=C(/C=C\\F)CO",
      "reaction_energy": 15.7,
      "barrier": 75.7,
      "error": 0.5
    },
    {
      "product": "OC1=CC(F)OC1",
      "reaction_energy": 10.3,
      "barrier": 77.6,
      "error": 0.5,
      "type": "[1,3] hydrogen shift"
    },
    {
      "product": "OC1=COC(F)C1",
      "reaction_energy": 13.9,
      "barrier": 81.4,
      "error": 0.5,
      "type": "[1,3] hydrogen shift"
    },
    {
      "product": "O=CC(=O)CCF",
      "reaction_energy": 11.5,
      "barrier": 92.9,
      "error": 2.1
    }
  ]
}

{
  "reactant": "CO/C=C(/[O-])CC#N",
  "reactions_kcal_mol": [
    {
      "product": "N#CCC(=O)C=O.[CH3-]",
      "reaction_energy": 32.0,
      "barrier": 32.4,
      "error": 2.1,
      "type": "dissociation"
    }
  ]
}

{
  "reactant": "NC(=S)C(Br)=C=O",
  "reactions_kcal_mol": [
    {
      "product": "NC1=C(Br)C(=O)S1",
      "reaction_energy": -1.0,
      "barrier": 0.7,
      "error": 0.5,
      "type": "ring closure (ring of 4)"
    },
    {
      "product": "N=C(S)C(Br)=C=O",
      "reaction_energy": 15.8,
      "barrier": 41.0,
      "error": 0.5,
      "type": "[1,3] hydrogen shift"
    },
    {
      "product": "O=C/C(Br)=C1\\NS1",
      "reaction_energy": 40.6,
      "barrier": 68.8,
      "error": 0.5
    },
    {
      "product": "N=C=S.OC#CBr",
      "reaction_energy": 57.4,
      "barrier": 68.8,
      "error": 0.5
    }
  ]
}

{
  "reactant": "CN1OC2=CC1(C)NC2",
  "reactions_kcal_mol": [
    {
      "product": "CN1[C@@H]2C(=O)CN[C@@]21C",
      "reaction_energy": -100.4,
      "barrier": 8.1,
      "error": 2.1,
      "type": "[1,3] shift of a group"
    },
    {
      "product": "C/N=C(/C)NCC=C=O",
      "reaction_energy": -102.1,
      "barrier": 12.9,
      "error": 0.8
    }
  ]
}

{
  "reactant": "C/N=C(\\CCN)CC(C)Cl",
  "reactions_kcal_mol": [
    {
      "product": "C/C=C/C(CCN)=N/C.Cl",
      "reaction_energy": 16.3,
      "barrier": 51.7,
      "error": 0.7,
      "type": "loss of hydrogen chloride"
    },
    {
      "product": "C=CC/C(CCN)=N/C.Cl",
      "reaction_energy": 21.4,
      "barrier": 57.6,
      "error": 0.7,
      "type": "loss of hydrogen chloride"
    },
    {
      "product": "C=C(CCN)NC.C=CCl",
      "reaction_energy": 27.6,
      "barrier": 59.1,
      "error": 0.7
    },
    {
      "product": "C/N=C(\\CCN)C(C)CCl",
      "reaction_energy": 1.5,
      "barrier": 71.6,
      "error": 0.7
    },
    {
      "product": "C/N=C(\\CCN)CCCCl",
      "reaction_energy": 2.4,
      "barrier": 72.0,
      "error": 0.7
    },
    {
      "product": "C/N=C(\\C)CC(C)Cl.C=N",
      "reaction_energy": 20.8,
      "barrier": 101.8,
      "error": 0.7
    }
  ]
}

{
  "reactant": "C=N[C@@]1(C)[C@H](CC)CCN1C",
  "reactions_kcal_mol": [
    {
      "product": "C/C=C\\CCN(C)/C(C)=N/C",
      "reaction_energy": 6.8,
      "barrier": 54.1,
      "error": 0.8
    },
    {
      "product": "C=NCCC(CC)/C(C)=N/C",
      "reaction_energy": 5.5,
      "barrier": 56.3,
      "error": 0.8
    },
    {
      "product": "C=CN(C)C(C)(CCC)N=C",
      "reaction_energy": 14.0,
      "barrier": 95.6,
      "error": 2.1
    }
  ]
}

{
  "reactant": "CO[C@@H](F)[Si@@](C)(N)S",
  "reactions_kcal_mol": [
    {
      "product": "CO[C@H](S)[Si@](C)(N)F",
      "reaction_energy": -28.4,
      "barrier": 20.2,
      "error": 0.6
    },
    {
      "product": "CO[C@@H](F)[Si@@](C)([NH3+])[S-]",
      "reaction_energy": 7.6,
      "barrier": 29.1,
      "error": 0.6,
      "type": "[1,3] hydrogen shift"
    },
    {
      "product": "C.COC(F)[Si](N)=S",
      "reaction_energy": 18.8,
      "barrier": 50.5,
      "error": 0.6,
      "type": "loss of methane"
    },
    {
      "product": "CO[Si@@](C)(N)[C@@H](F)S",
      "reaction_energy": -12.1,
      "barrier": 51.7,
      "error": 0.6
    },
    {
      "product": "C[O+](CF)[Si](C)(N)[S-]",
      "reaction_energy": -0.3,
      "barrier": 53.7,
      "error": 0.6
    },
    {
      "product": "COCF.C[Si](N)=S",
      "reaction_energy": 12.3,
      "barrier": 54.6,
      "error": 0.6
    },
    {
      "product": "COC(F)[Si](C)=N.S",
      "reaction_energy": 69.5,
      "barrier": 68.7,
      "error": 0.6,
      "type": "loss of hydrogen sulfide"
    },
    {
      "product": "COCF.C[Si](=N)S",
      "reaction_energy": 44.4,
      "barrier": 84.3,
      "error": 0.6
    }
  ]
}

{
  "reactant": "C/C=C(/C)C=N.C/N=C(/Cl)OCl",
  "reactions_kcal_mol": [
    {
      "product": "C=N[C@@](Cl)(OCl)[C@](C)(C=N)CC",
      "reaction_energy": -17.3,
      "barrier": 38.3,
      "error": 0.8,
      "type": "addition"
    },
    {
      "product": "C=N[C@@](Cl)(OCl)[C@H](C)[C@H](C)C=N",
      "reaction_energy": -19.1,
      "barrier": 39.0,
      "error": 0.9,
      "type": "addition"
    }
  ]
}

{
  "reactant": "C[C@@H](N(C)O)[C@](F)(Br)CN",
  "reactions_kcal_mol": [
    {
      "product": "Br.CC(/C(F)=C/N)N(C)O",
      "reaction_energy": 17.6,
      "barrier": 50.0,
      "error": 0.7,
      "type": "loss of hydrogen bromide"
    },
    {
      "product": "C=N[C@H](C)[C@](F)(Br)CN.O",
      "reaction_energy": -22.8,
      "barrier": 61.6,
      "error": 0.7,
      "type": "loss of water"
    },
    {
      "product": "C/N=C(/C)C(F)(Br)CN.O",
      "reaction_energy": -20.9,
      "barrier": 65.0,
      "error": 0.7,
      "type": "loss of water"
    },
    {
      "product": "C/C(=C(\\Br)CN)N(C)O.F",
      "reaction_energy": 14.6,
      "barrier": 78.9,
      "error": 0.7,
      "type": "loss of hydrogen fluoride"
    },
    {
      "product": "CN(C)[C@@H](O)[C@](F)(Br)CN",
      "reaction_energy": -26.6,
      "barrier": 90.9,
      "error": 0.7
    }
  ]
}

{
  "reactant": "CCCC[C@@H](N)[C@@H](C)N",
  "reactions_kcal_mol": [
    {
      "product": "C=CC(N)CCCC.N",
      "reaction_energy": 16.8,
      "barrier": 74.0,
      "error": 0.6,
      "type": "loss of ammonia"
    },
    {
      "product": "CCC/C=C/C(C)N.N",
      "reaction_energy": 14.6,
      "barrier": 78.5,
      "error": 0.6,
      "type": "loss of ammonia"
    },
    {
      "product": "CC(N)C=N.CCCC",
      "reaction_energy": 17.6,
      "barrier": 103.0,
      "error": 0.6
    },
    {
      "product": "CC=N.CCCCCN",
      "reaction_energy": 20.3,
      "barrier": 103.7,
      "error": 0.6
    },
    {
      "product": "C/C(N)=C/N.CCCC",
      "reaction_energy": 15.1,
      "barrier": 107.8,
      "error": 2.1
    }
  ]
}

{
  "reactant": "CC1=C(Cl)C(=N)C1F",
  "reactions_kcal_mol": [
    {
      "product": "C/C(=C\\F)C(Cl)=C=N",
      "reaction_energy": 10.7,
      "barrier": 33.0,
      "error": 0.6,
      "type": "ring opening"
    },
    {
      "product": "C=C1C(Cl)=C(N)C1F",
      "reaction_energy": 1.9,
      "barrier": 80.5,
      "error": 0.6,
      "type": "[1,5] hydrogen shift"
    },
    {
      "product": "C/C(CF)=C(\\Cl)C#N",
      "reaction_energy": -15.4,
      "barrier": 82.6,
      "error": 0.6
    },
    {
      "product": "C/C(=C\\Cl)C(F)C#N",
      "reaction_energy": -13.3,
      "barrier": 83.8,
      "error": 0.6
    },
    {
      "product": "CC1=C(C#N)C1F.Cl",
      "reaction_energy": 22.7,
      "barrier": 85.2,
      "error": 0.6,
      "type": "loss of hydrogen chloride"
    },
    {
      "product": "C[C@@H]1[C@]2(F)C(=N)[C@@]12Cl",
      "reaction_energy": 36.8,
      "barrier": 94.5,
      "error": 2.1
    },
    {
      "product": "CC1=C(Cl)C(N)=C1F",
      "reaction_energy": 40.1,
      "barrier": 102.3,
      "error": 0.6,
      "type": "[1,3] hydrogen shift"
    }
  ]
}